Easiest calculated reactions found for OCCCCl, by partner (electronic energies, gas phase; reactants and products apart; closed-shell steps only; machine-learned potential)

- nitrone → CN(O)COCCCCl (barrier 1.00 ± 0.03 eV, reaction energy -0.56 ± 0.03 eV)
- isoprene → CC(C)=CCC(CO)CCl (barrier 2.39 ± 0.09 eV, reaction energy -0.93 ± 0.03 eV)
- hydrogen bromide → ClCCCBr.O (barrier 2.02 ± 0.02 eV, reaction energy -0.40 ± 0.02 eV)
- methylborane → CBC(Cl)CCO.[H][H] (barrier 1.07 ± 0.02 eV, reaction energy 0.07 ± 0.02 eV)
- formonitrile oxide → O/N=C\OCCCCl (barrier 1.21 ± 0.02 eV, reaction energy -1.18 ± 0.02 eV)
- N,N-dimethylvinylamine → CN(C)CCOCCCCl (barrier 2.85 ± 0.03 eV, reaction energy -0.41 ± 0.03 eV)